[1,3] hydrogen shift, calculated reaction energy and barrier (gas phase, no zero-point energy; closed-shell steps only; from a machine-learned potential, ±0.03 eV)

(reaction energy, barrier; eV)
C=CSNC(=C)O | C=CSNC(C)=O | -1.03 | 1.99
C=C(S)C(O)=C=NC(N)O | CC(=S)C(O)=C=NC(N)O | -0.52 | 2.24
CS/C(F)=C\NO | CSC(F)/C=N/O | -0.51 | 2.38
S=C(Cl)C1CCC=NO1 | S/C(Cl)=C1\CCC=NO1 | 0.12 | 2.57
CC(=S)N(N)CF | C=C(S)N(N)CF | 0.85 | 2.68
CC#CCOS(C)(=O)=O | C=S(=O)(O)OCC#CC | 2.16 | 3.02
CS(=O)(=O)OCC(=O)O | C=S(=O)(O)OCC(=O)O | 2.13 | 3.02
C=[N+](CC(=O)O)[B-](F)(F)F | C=[N+](C=C(O)O)[B-](F)(F)F | 0.96 | 3.03
C=CCC(=O)C(O)CCl | C=C/C=C(\O)C(O)CCl | 0.28 | 3.12
CCCC(=N)CN | CC/C=C(\N)CN | 0.01 | 3.16